Isomers, calculated energies in kJ/mol (electronic energies, gas phase; best shapes found)

isomer,energy
N=C(F)CC(=N)CBr,0
N=C(Br)CC(=N)CF,25 ± 2
C=C1CC(F)(Br)NN1,99 ± 2

isomer,energy
CCC(=N)O,0
CC/C=N\O,173 ± 1
CC/C=[NH+]\[O-],213 ± 1

isomer,energy
CC(S)C(=N)CCCCl,0
CC[C@@H](Cl)C(=N)[C@@H](C)S,5 ± 3
C[C@@H](S)[C@]1(N)CC[C@H]1Cl,31 ± 3

isomer,energy
CCC1COC(CO)=C1CBr,0
CCC/C(CBr)=C(\C=O)CO,8 ± 3
CC/C=C(CBr)/C(=C\O)CO,49 ± 3
CC[C@@H]1OC[C@@]2(CO2)[C@H]1CBr,62 ± 3
CC/C=C(\CBr)C1(CO)CO1,96 ± 3

isomer,energy
OC/C(=N/O)C(F)F,0
O/C=C(/NO)C(F)F,35 ± 2
[O-]/[NH+]=C(/CO)C(F)F,39 ± 2
ONC1(C(F)F)CO1,81 ± 2

isomer,energy
CC[C@@H]1CS[C@H](O)C1,0
C=C(CC)CC(O)S,69 ± 2
CC[C@@]1(C)C[C@@H](S)O1,84 ± 2